Calculated reaction path (gas phase, no zero-point energy; from a machine-learned potential, ±0.8 kcal/mol)

NC(C(=O)O)c1ccccc1 → N/C=C1/C=CC=CC1.O=C=O (loss of carbon dioxide)

Start (Å)
C -1.254 -0.125 0.019
C -2.051 0.661 -0.813
C -1.488 1.321 -1.896
C -0.124 1.194 -2.150
C 0.668 0.415 -1.319
C 0.110 -0.253 -0.225
C 1.027 -1.052 0.688
N 0.400 -2.007 1.590
C 1.871 -0.116 1.557
O 3.049 -0.234 1.717
O 1.180 0.861 2.190
H -1.708 -0.650 0.848
H -3.110 0.748 -0.614
H -2.106 1.928 -2.543
H 0.318 1.701 -2.995
H 1.729 0.319 -1.515
H 1.745 -1.595 0.078
H -0.191 -1.550 2.272
H -0.172 -2.661 1.074
H 0.297 0.931 1.807

Saddle point (Å), 52.0 kcal/mol above the start
C -1.078 0.016 0.231
C -1.838 0.966 -0.566
C -1.315 1.494 -1.700
C -0.031 1.069 -2.152
C 0.711 0.145 -1.465
C 0.200 -0.437 -0.284
C 1.046 -1.164 0.617
N 0.484 -2.085 1.577
C 1.609 0.158 1.612
O 2.812 0.257 1.602
O 0.658 0.720 2.184
H -1.670 -0.745 0.739
H -2.821 1.259 -0.224
H -1.866 2.221 -2.278
H 0.369 1.496 -3.062
H 1.692 -0.148 -1.814
H 1.961 -1.535 0.170
H -0.065 -1.599 2.273
H -0.091 -2.787 1.133
H -0.578 0.538 1.178

Product (Å), 7.7 kcal/mol from the start
C -1.196 0.010 0.232
C -1.885 1.071 -0.577
C -1.366 1.568 -1.708
C -0.087 1.100 -2.229
C 0.604 0.142 -1.580
C 0.119 -0.454 -0.353
C 0.839 -1.413 0.264
N 0.498 -1.978 1.489
C 2.084 0.565 2.315
O 3.091 0.057 2.048
O 1.089 1.092 2.596
H -1.877 -0.846 0.345
H -2.834 1.436 -0.208
H -1.900 2.334 -2.253
H 0.298 1.529 -3.143
H 1.554 -0.207 -1.966
H 1.787 -1.738 -0.144
H -0.480 -1.930 1.729
H 0.885 -2.888 1.661
H -1.035 0.385 1.251

Bond lengths, start to saddle to product (Å; atoms in order): C7–C9 1.53, 1.75, 3.11; O11–H20 0.97, 1.60, 2.61; C1–H20 2.59, 1.19, 1.10


C[C@H](O)[Si@@](C)(O)[C@H](C)C(=O)Br → Br.CC(=C=O)[Si@](C)(O)[C@H](C)O (loss of hydrogen bromide)

Start (Å)
C 2.524 -0.205 -1.339
C 1.179 -0.799 -0.957
O 0.402 -1.127 -2.131
Si 0.047 0.415 -0.063
C 0.868 1.400 1.267
O -0.498 1.451 -1.214
C -1.467 -0.530 0.642
C -2.754 0.285 0.492
C -1.223 -0.853 2.068
O -1.665 -0.344 3.037
Br 0.119 -2.324 2.290
H 3.099 -0.906 -1.948
H 2.400 0.715 -1.910
H 3.111 0.017 -0.447
H 1.331 -1.699 -0.356
H 0.874 -1.795 -2.633
H 1.310 0.752 2.023
H 0.150 2.053 1.764
H 1.654 2.025 0.843
H -0.580 1.045 -2.081
H -1.513 -1.467 0.085
H -2.671 1.248 0.995
H -3.601 -0.245 0.924
H -2.953 0.473 -0.560

Saddle point (Å), 28.4 kcal/mol above the start
C 2.322 -0.180 -1.437
C 0.915 -0.598 -1.041
O 0.008 -0.529 -2.168
Si 0.130 0.581 0.191
C 1.148 1.249 1.567
O -0.503 1.828 -0.662
C -1.425 -0.410 0.868
C -2.642 -0.410 -0.070
C -1.672 -0.022 2.163
O -1.852 0.308 3.230
Br 0.679 -2.359 2.147
H 2.704 -0.832 -2.223
H 2.345 0.846 -1.805
H 2.993 -0.265 -0.582
H 0.930 -1.607 -0.624
H 0.318 -1.144 -2.838
H 1.487 0.437 2.211
H 0.585 1.973 2.157
H 2.015 1.766 1.153
H -0.681 1.604 -1.581
H -0.896 -1.405 1.069
H -3.050 0.592 -0.185
H -3.415 -1.082 0.293
H -2.300 -0.757 -1.040

Product (Å), 19.6 kcal/mol from the start
C 2.223 -0.039 -1.428
C 0.776 -0.380 -1.114
O -0.061 -0.218 -2.280
Si -0.009 0.790 0.150
C 1.140 1.308 1.503
O -0.457 2.114 -0.706
C -1.478 -0.084 0.889
C -2.526 -0.778 0.030
C -1.673 0.127 2.173
O -1.778 0.307 3.314
Br 0.414 -2.997 1.853
H 2.603 -0.675 -2.231
H 2.321 1.001 -1.744
H 2.854 -0.198 -0.554
H 0.720 -1.418 -0.769
H 0.292 -0.769 -2.984
H 1.515 0.447 2.060
H 0.639 1.973 2.208
H 1.991 1.846 1.087
H -0.638 1.919 -1.630
H -0.371 -1.832 1.548
H -3.089 -0.050 -0.552
H -3.225 -1.350 0.636
H -2.042 -1.457 -0.669

Changing bonds at start, saddle and product (Å; atoms numbered as listed): C7–H21 1.09, 1.14, 2.17; C9–Br11 2.00, 3.32, 3.77; Br11–H21 2.87, 2.13, 1.44